Partners for O=S(=O)(Cl)Cc1ccc(F)cc1: lowest calculated barriers found (gas phase, no zero-point energy; relative to separate molecules; products apart, ions in contact; closed-shell steps only; machine-learned potential, ±1 kcal/mol)

| partner | products | barrier (kcal/mol) | reaction energy (kcal/mol) |
|---|---|---|---|
| methylamine | C[NH3+].O=S([O-])(Cl)=Cc1ccc(F)cc1 | 66.7 | 22.6 |
| phosphaethene | CPC1C=C(F)C=C/C1=C/S(=O)(=O)Cl | 27.0 | 1.8 |
| performic acid | O=CO.O=S(=O)(Cl)C[C@@]12C=CC(F)=C[C@@H]1O2 | 27.4 | -19.1 |
| cyclopentadiene | O=S(Cl)(=Cc1ccc(F)cc1)OC1CC=CC1 | 61.9 | 29.9 |
| dimethylborane | CB(C)C1C=C(CS(=O)(=O)Cl)CC=C1F | 41.2 | -3.2 |
| hydrogen sulfide | O=S(O)(S)(Cl)Cc1ccc(F)cc1 | 43.2 | 37.8 |